[1,5] shift of a group: 12 computed examples (gas phase, no zero-point energy; closed-shell steps only)

(barrier; kJ/mol)
COC/C=C(\N=S)OC | C=C/C(=N\SOC)OC | 72 ± 9
C/C=C(C)/C(CC)=N\C(O)F | CCC(/N=C/O)=C(\C)C(C)F | 165 ± 3
C=C(Br)/C(C)=C(/C)CCl | C=C(C)/C(C)=C(/Br)CCl | 186 ± 3
CC(=C=C=CO)SNN | CC(=S)C#CC(O)NN | 197 ± 3
C/C=C(C)/C(CC)=N\C(O)F | CCC(/N=C/F)=C(\C)C(C)O | 200 ± 3
CC1=CCC(O)C1=S | C=C/C(C)=C1/SC1O | 221 ± 3
C=C/C(Cl)=C1\CC[S+]2[BH2-]C12 | ClC1=CC[S+]2[BH2-]C=C1CC2 | 227 ± 3
COCC#C/N=C/O | C=C=C=NC(O)OC | 292 ± 2
N=C=NOC1=NOCC1=O | N=C=NO/C(N=O)=C1/CO1 | 295 ± 3
C=C(C)N=C(CC)CC | C=C(CC)/N=C(/C)CC | 321 ± 3
C=C=CC#[N+]C(C)(C)C | C=C(C)C=C=[N+]=C(C)C | 388 ± 3
Cc1ccc(C2C[O+]2CN)cc1 | CC12C=CC(=C[O+](CN)C1)C=C2 | 431 ± 4